Lowest calculated barriers found (gas phase, no zero-point energy; products apart; closed-shell steps only; machine-learned potential)

CC(C)/C=C\CC(C)C

| product | barrier (kcal/mol) | reaction energy (kcal/mol) |
|---|---|---|
| C=CC.C=CCC(C)C | 61.0 ± 0.4 | 25.5 ± 0.4 |
| CC(C)CC1CC1(C)C | 76.3 ± 2.0 | 5.1 ± 0.4 |

CS(=O)(=O)/C=C/CS(C)(=O)=O

| product | barrier (kcal/mol) | reaction energy (kcal/mol) |
|---|---|---|
| C=S(=O)(O)C/C=C/S(C)(=O)=O | 65.2 ± 0.8 | 46.9 ± 0.8 |
| CS(=O)(=O)/C=C\C=S(C)(=O)O | 71.6 ± 0.8 | 36.2 ± 0.8 |
| CS(=O)(=O)CCC1CS1(=O)=O | 85.0 ± 2.1 | 16.6 ± 0.8 |

CP(C)C/C=C/OC(F)(F)F

| product | barrier (kcal/mol) | reaction energy (kcal/mol) |
|---|---|---|
| C=CCOC(F)(F)F.C=PC | 48.4 ± 0.8 | 32.0 ± 0.8 |
| C[C@H](OC(F)(F)F)[C@H]1CP1C | 86.2 ± 2.2 | -2.4 ± 0.8 |
| CP(C)CC(C=O)C(F)(F)F | 89.9 ± 2.1 | -8.3 ± 0.8 |
| CP1CCC(OC(F)(F)F)C1 | 101.1 ± 0.8 | -18.3 ± 0.8 |

N#Cc1ccc(C/C=C/CCO)cc1

| product | barrier (kcal/mol) | reaction energy (kcal/mol) |
|---|---|---|
| C=CCCc1ccc(C#N)cc1.C=O | 46.7 ± 1.0 | 21.1 ± 1.0 |

NCC/C=C\F

| product | barrier (kcal/mol) | reaction energy (kcal/mol) |
|---|---|---|
| C1=CNCC1.F | 45.2 ± 0.4 | -1.6 ± 0.4 |
| C=CCF.C=N | 54.2 ± 0.5 | 24.5 ± 0.4 |
| C=C/C=C\F.N | 61.8 ± 0.4 | 11.6 ± 0.4 |
| N[C@H]1C[C@H]1CF | 73.3 ± 0.4 | 4.7 ± 0.4 |
| FCC1CCN1 | 79.6 ± 0.4 | 8.6 ± 0.4 |
| C/C=C\F.C=N | 103.0 ± 0.5 | 21.4 ± 0.4 |

C/C=C/OC(F)(F)F

| product | barrier (kcal/mol) | reaction energy (kcal/mol) |
|---|---|---|
| C/C=C/F.O=C(F)F | 74.7 ± 0.6 | 11.7 ± 0.6 |
| C#CC.OC(F)(F)F | 77.0 ± 0.6 | 25.1 ± 0.6 |
| C[C@H](F)[C@@H]1OC1(F)F | 98.0 ± 0.6 | 18.0 ± 0.6 |

OO/C=C\CC1CC1

| product | barrier (kcal/mol) | reaction energy (kcal/mol) |
|---|---|---|
| C1CC1CCC1OO1 | 62.5 ± 0.3 | -3.3 ± 0.3 |

COO/C=C\CF

| product | barrier (kcal/mol) | reaction energy (kcal/mol) |
|---|---|---|
| C=O.O=CCCF | 15.0 ± 0.6 | -55.0 ± 0.5 |
| COC(C=O)CF | 20.8 ± 2.1 | -62.1 ± 0.5 |

FC(F)(F)OC/C=C/CCl

| product | barrier (kcal/mol) | reaction energy (kcal/mol) |
|---|---|---|
| C=CC(F)CCl.O=C(F)F | 55.3 ± 0.7 | 10.9 ± 0.7 |
| FC(F)(F)OC[C@H]1C[C@@H]1Cl | 64.4 ± 2.1 | 6.8 ± 0.7 |
| C=C=CCOC(F)(F)F.Cl | 76.8 ± 0.8 | 28.9 ± 0.7 |

C/C=C\CCF

| product | barrier (kcal/mol) | reaction energy (kcal/mol) |
|---|---|---|
| C=C/C=C\C.F | 60.5 ± 0.4 | 8.8 ± 0.4 |
| C=CC(C)CF | 76.4 ± 2.0 | 0.1 ± 0.4 |
| CC[C@H]1C[C@@H]1F | 76.9 ± 0.4 | 7.9 ± 0.4 |
| CC(F)C1CC1 | 78.7 ± 0.5 | 2.3 ± 0.4 |
| C=CC=C.CF | 81.3 ± 2.0 | 23.8 ± 0.4 |

COC/C=C/P(=O)(O)O

| product | barrier (kcal/mol) | reaction energy (kcal/mol) |
|---|---|---|
| COC/C=C/P(=O)=O.O | 45.2 ± 0.6 | 39.5 ± 0.6 |
| C=CCP(=O)(O)O.C=O | 51.0 ± 0.7 | 8.1 ± 0.6 |
| CO/C=C/C=P(O)(O)O | 68.7 ± 0.6 | 36.6 ± 0.6 |
| COCC=C=P(O)(O)O | 70.6 ± 0.6 | 46.9 ± 0.6 |

CC(C)/C=C/CC(C)C

| product | barrier (kcal/mol) | reaction energy (kcal/mol) |
|---|---|---|
| C=CC.C=CCC(C)C | 61.3 ± 0.4 | 25.9 ± 0.4 |